Computed activation energies (gas phase, no zero-point energy; closed-shell steps only)

C=C1C(=C=N)[CH:2]([OH:3])[O:1]1 → C=C(C(=C=N)[CH:2]=[O:3])[OH:1] (rearrangement): broken O1–C2, O3–H4; formed O1–H4; barrier 160 ± 2 kJ/mol

OC1OC(=[CH2:1])C1=C=[NH:2] → OC1OC([CH3:1])=C1C#[N:2] ([1,5] hydrogen shift): broken N2–H3; formed C1–H3; barrier 189 ± 2 kJ/mol

C=C1O[CH:1]([OH:2])[C:3]1=C=[NH:4] → C=C(O[CH:1]=[O:2])[C:3]#C[NH2:4] (rearrangement): broken C1–C3, O2–H5; formed N4–H5; barrier 197 ± 2 kJ/mol

C=C1O[CH:1]([OH:2])[C:3]1=C=N → C=C(O[CH:1]=[O:2])[CH:3]=C=N (rearrangement): broken C1–C3, O2–H4; formed C3–H4; barrier 233 ± 2 kJ/mol

CNCN(P)[CH:1]([OH:2])[O:3]C → CNCN(P)[CH:1]=[O:2].C[OH:3] (loss of methanol): broken C1–O3, O2–H4; formed O3–H4; barrier 179 ± 3 kJ/mol

CNC[N:1](P)[CH:2](OC)[OH:3] → CNC[NH:1]P.CO[CH:2]=[O:3] (fragmentation): broken N1–C2, O3–H4; formed N1–H4; barrier 190 ± 3 kJ/mol

CNC[N:1]([PH2:2])[CH:3](O)[O:4]C → CNC/[N:1]=[CH:3]/O.C[O:4][PH2:2] (fragmentation): broken N1–P2, C3–O4; formed P2–O4; barrier 212 ± 3 kJ/mol

CNC[N:1]([PH2:2])[CH:3](OC)[OH:4] → CNC/[N:1]=[CH:3]\OC.[PH2:2][OH:4] (fragmentation): broken N1–P2, C3–O4; formed P2–O4; barrier 222 ± 3 kJ/mol

C=C(N=O)[C:1]1(O)N[CH2:2]1 → C=C(N=O)[C-:1](O)[NH+]=[CH2:2] (ring opening): broken C1–C2; barrier 183 ± 9 kJ/mol

C=C(N=O)[C:1]1([OH:2])C[NH:3]1 → C=C(N=O)[C:1](C[NH2:3])=[O:2] (rearrangement): broken C1–N3, O2–H4; formed N3–H4; barrier 188 ± 2 kJ/mol

O=NC(=[CH2:1])[C:2]1(O)[CH2:3][NH:4]1 → O=N/C([CH3:1])=[C:2](\O)[CH:3]=[NH:4] (rearrangement): broken C2–N4, C3–H5; formed C1–H5; barrier 234 ± 9 kJ/mol

C=C(N=O)[C:1]1([OH:2])C[NH:3]1 → C=C(N=O)[C:1]1=[N:3]C1.[OH2:2] (loss of water): broken C1–O2, N3–H4; formed O2–H4; barrier 290 ± 2 kJ/mol

C=C(N=O)[C:1]1([OH:2])N[CH2:3]1 → C=C(N=O)[C:1](N[CH3:3])=[O:2] (rearrangement): broken C1–C3, O2–H4; formed C3–H4; barrier 311 ± 2 kJ/mol

C/[C:3](=N/[CH2:4]C#N)[C:2](CO)=[CH2:1] → C[C@@:3]1(/N=[CH:4]\C#N)[CH2:1][C@H:2]1CO (rearrangement): broken C4–H5; formed C1–C3, C2–H5; barrier 229 ± 3 kJ/mol

CCO[C:1]1(CN(C)C)[CH2:2][CH2:3]1 → CCO/[C:1](CN(C)C)=[CH:2]/[CH3:3] (rearrangement): broken C1–C3, C2–H4; formed C3–H4; barrier 290 ± 3 kJ/mol

CCO[C:1]1([CH2:2]N(C)C)C[CH2:3]1 → CCO/[C:1](C[CH3:3])=[CH:2]\N(C)C (rearrangement): broken C1–C3, C2–H4; formed C3–H4; barrier 295 ± 9 kJ/mol

CC[O:1][C:2]1([CH2:3]N(C)C)CC1 → CC[OH:1].CN(C)[CH:3]=[C:2]1CC1 (loss of ethanol): broken O1–C2, C3–H4; formed O1–H4; barrier 332 ± 3 kJ/mol

CN(C)C[C:3]1([O:2][CH2:1]C)CC1 → CN(C)C[CH:3]1CC1.C[CH:1]=[O:2] (loss of acetaldehyde): broken C1–H4, O2–C3; formed C3–H4; barrier 407 ± 9 kJ/mol

CCO[C:1]1(CN(C)C)[CH2:2][CH2:3]1 → CCO/[C:1](CN(C)C)=[CH:3]\[CH3:2] (rearrangement): broken C1–C2, C3–H4; formed C2–H4; barrier 418 ± 3 kJ/mol

CC(=[CH2:1])[NH:2][O:3]C(NSCS)=[O:4] → CC([CH2:1][O:4]C(NSCS)=[O:3])=[NH:2] ([3,3] sigmatropic shift): broken N2–O3; formed C1–O4; barrier 132 ± 3 kJ/mol

CC(=[CH2:1])[NH:2][O:3][C:4](=O)[NH:5]SCS → CC([CH2:1][NH:5]SCS)=[NH:2].O=[C:4]=[O:3] (loss of carbon dioxide): broken N2–O3, C4–N5; formed C1–N5; barrier 155 ± 3 kJ/mol

C=C(C)NOC(=O)N[S:1][CH2:2][SH:3] → C=C(C)NOC(=O)N[SH:1].[CH2:2]=[S:3] (fragmentation): broken S1–C2, S3–H4; formed S1–H4; barrier 196 ± 3 kJ/mol

CC(=[CH2:1])[NH:2]OC(=O)NSCS → CC([CH3:1])=[N:2]OC(=O)NSCS ([1,3] hydrogen shift): broken N2–H3; formed C1–H3; barrier 246 ± 3 kJ/mol

C=C(C)NOC(=O)[NH:1][S:2][CH2:3]S → C=C(C)NOC(=O)[NH2:1].S[CH:3]=[S:2] (fragmentation): broken N1–S2, C3–H4; formed N1–H4; barrier 296 ± 3 kJ/mol